Calculated start, saddle point and product (electronic energies, gas phase; from a machine-learned potential, ±0.6 kcal/mol)

B1NO1 → NB=O

Reactant (Å):
B -0.05 -0.02 0.53
N -0.07 0.58 -0.78
O 1.02 -0.44 -0.13
H -0.57 -0.13 1.58
H -0.54 -0.01 -1.46

Transition state (Å), 26 kcal/mol above it:
B 0.14 -0.20 0.35
N -0.16 0.71 -0.72
O 1.33 -0.71 0.64
H -0.71 -0.50 1.15
H -0.58 0.32 -1.56

Product (Å), at -83 kcal/mol:
B 0.73 -0.30 0.24
N -0.51 0.12 -0.22
O 1.82 -0.65 0.63
H -1.25 0.39 0.40
H -0.77 0.06 -1.19

Bond lengths, start to saddle to product (Å; atoms in order): B1–H4 1.17, 1.20, 2.10; N2–O3 1.63, 2.47, 2.60; N2–H4 2.51, 2.30, 1.00


CC1=C(C)N(O)CC1 → CC1=NCCC1(C)O ([1,3] shift of a group)

Reactant (Å):
C -0.82 -0.67 1.97
C -0.31 -0.48 0.58
C 0.01 0.67 -0.03
C 0.01 2.06 0.47
N 0.45 0.47 -1.39
O 1.89 0.67 -1.37
C 0.18 -0.95 -1.68
C -0.06 -1.65 -0.33
H -1.79 -1.17 1.96
H -0.93 0.27 2.50
H -0.14 -1.30 2.54
H -0.33 2.11 1.51
H -0.64 2.68 -0.14
H 1.02 2.48 0.42
H 2.02 1.29 -2.09
H 1.00 -1.35 -2.26
H -0.73 -0.99 -2.28
H 0.79 -2.23 0.01
H -0.92 -2.32 -0.38

Transition state (Å), 39 kcal/mol above it:
C -0.41 -0.61 1.92
C -0.24 -0.43 0.46
C -0.27 0.76 -0.26
C -0.33 2.14 0.31
N -0.00 0.59 -1.55
O 2.00 0.29 -0.51
C -0.05 -0.84 -1.84
C -0.15 -1.57 -0.50
H -1.39 -1.05 2.13
H -0.33 0.33 2.46
H 0.34 -1.30 2.30
H -0.90 2.17 1.23
H -0.78 2.82 -0.41
H 0.69 2.48 0.51
H 2.95 0.35 -0.67
H 0.82 -1.12 -2.42
H -0.94 -1.01 -2.46
H 0.72 -2.19 -0.29
H -1.04 -2.21 -0.42

Product (Å), at -39 kcal/mol:
C -0.16 -0.47 1.73
C 0.38 -0.31 0.33
C -0.23 0.84 -0.46
C -0.41 2.19 0.14
N -0.51 0.58 -1.68
O 1.78 -0.01 0.36
C -0.14 -0.81 -1.96
C 0.08 -1.49 -0.60
H -1.24 -0.59 1.72
H 0.10 0.39 2.34
H 0.27 -1.36 2.20
H -1.10 2.15 0.99
H -0.79 2.88 -0.60
H 0.55 2.55 0.52
H 2.21 -0.66 0.93
H 0.76 -0.80 -2.57
H -0.93 -1.28 -2.55
H 0.88 -2.22 -0.60
H -0.84 -1.98 -0.28

Changing bonds at start, saddle and product (Å; atoms numbered as listed): N5–O6 1.46, 2.27, 3.12; C2–O6 3.16, 2.54, 1.43